Easiest reactions found, calculated (electronic energies, gas phase; relative to separate molecules; products apart, ions in contact; closed-shell steps only; from a machine-learned potential)

Cc1ccc(O)o1.FCC1(S)NS1

| product | reaction energy (kcal/mol) | barrier (kcal/mol) | kind |
|---|---|---|---|
| C[C@@]1(S[C@]2(CF)NS2)C=C[C@@H](O)O1 | -5.7 ± 0.9 | 30.2 ± 0.9 | addition |
| CC1=CC[C@@](O)(N2S[C@@]2(S)CF)O1 | -8.7 ± 0.9 | 47.0 ± 0.9 | addition |
| C[C@@H]1C=C[C@@](O)([C@H](F)[C@]2(S)NS2)O1 | -8.3 ± 0.9 | 57.9 ± 0.9 | addition |
| C[C@@]1([C@@H](F)[C@@]2(S)NS2)C=C[C@@H](O)O1 | -7.8 ± 0.9 | 58.9 ± 0.9 | addition |

CO[C@@]1(Br)C=C[C@H](C)O1

| product | reaction energy (kcal/mol) | barrier (kcal/mol) | kind |
|---|---|---|---|
| C/C=C\C(Br)C(=O)OC | -9.6 ± 0.6 | 38.0 ± 0.6 |  |
| C=O.CC1CC=C(Br)O1 | 22.1 ± 0.6 | 60.2 ± 0.7 | loss of formaldehyde |
| COC1=C[C@H](C)[C@H](Br)O1 | 5.3 ± 0.6 | 61.0 ± 0.8 |  |
| CO.Cc1ccc(Br)o1 | 10.9 ± 0.6 | 67.7 ± 0.7 | loss of methanol |
| CC1C=C=C(Br)O1.CO | 77.7 ± 0.7 | 89.5 ± 0.6 | loss of methanol |

COC1=NCS1.OCN=C=C=S

| product | reaction energy (kcal/mol) | barrier (kcal/mol) | kind |
|---|---|---|---|
| COC1=[NH+]CS1.O/C=N/C#C[S-] | -9.6 ± 2.2 | 19.6 ± 2.2 | hydrogen transfer between molecules |
| COC1(OCN=C=C=S)NCS1 | -10.4 ± 2.2 | 26.4 ± 2.2 | addition |
| COC1(SC=C=NCO)N=CS1 | -31.0 ± 2.2 | 28.0 ± 2.2 | addition |

C=NC(=S)C#N.O=N[C@@H]1O[C@H]1Cl

| product | reaction energy (kcal/mol) | barrier (kcal/mol) | kind |
|---|---|---|---|
| N#CC1=NCO[C@@H](Cl)[C@H](N=O)S1 | -43.1 ± 0.8 | 44.9 ± 2.2 |  |
| C/N=C(/C#N)S[C@@]1(Cl)O[C@H]1N=O | -16.1 ± 0.8 | 46.3 ± 0.8 | addition |

CC1=CN=C(S)C1(C)Br

| product | reaction energy (kcal/mol) | barrier (kcal/mol) | kind |
|---|---|---|---|
| CC1=CNC(=S)C1(C)Br | -10.8 ± 0.6 | 32.1 ± 0.6 | [1,3] hydrogen shift |
| CC1=C(S)N=CC1(C)Br | 2.0 ± 0.6 | 39.2 ± 2.5 | [1,5] shift of a group |
| Br.CC1=C(C)C(=S)N=C1 | 15.5 ± 0.7 | 39.7 ± 2.1 | loss of hydrogen bromide |
| CC1=C(Br)C(C)(S)N=C1 | 1.5 ± 0.6 | 47.6 ± 0.6 | [1,5] shift of a group |
| CC1(C)C=NC(S)=C1Br | 4.5 ± 0.6 | 52.6 ± 0.7 | [1,5] shift of a group |
| C/C(=C/N=C=S)C(C)Br | -0.6 ± 0.6 | 74.0 ± 0.6 |  |

CCON(C)C#CC#N

| product | reaction energy (kcal/mol) | barrier (kcal/mol) | kind |
|---|---|---|---|
| CC=O.CN=C=CC#N | -34.5 ± 0.6 | 27.1 ± 0.6 | loss of acetaldehyde |

C/C(=C\CN)O/C(C)=N/CCl

| product | reaction energy (kcal/mol) | barrier (kcal/mol) | kind |
|---|---|---|---|
| C=NC(=C)O/C(C)=C/CN.Cl | 27.1 ± 0.8 | 42.0 ± 0.8 | loss of hydrogen chloride |
| CC#CCN.CC(=O)NCCl | 10.8 ± 0.8 | 50.5 ± 0.8 |  |
| C=C(C)O/C(C)=N/CCl.C=N | 21.9 ± 0.8 | 103.7 ± 0.8 |  |

C=C(C=O)/C(C)=N/N

| product | reaction energy (kcal/mol) | barrier (kcal/mol) | kind |
|---|---|---|---|
| C=C(N=[NH2+])/C(C)=C/[O-] | 47.5 ± 2.1 | 71.1 ± 2.1 | [1,4] hydrogen shift |